Partners for CSC(=O)CCC(C)=O: lowest calculated barriers found (electronic energies, gas phase; relative to separate molecules; ±0.8 kcal/mol)

hydroxyborane: CSC(CCC(C)=O)OBO, barrier 18 kcal/mol, ΔE -39 kcal/mol
hydrogen chloride: CSC(=O)CCC(C)(O)Cl, barrier 25 kcal/mol, ΔE -10 kcal/mol
methylamine: CNC(C)(O)CCC(=O)SC, barrier 32 kcal/mol, ΔE -9 kcal/mol
hydroxylamine: CSC(=O)CCC(C)(O)NO, barrier 32 kcal/mol, ΔE -12 kcal/mol
1,3-butadiene: C=CC(C)O/C(C)=C\CC(=O)SC, barrier 40 kcal/mol, ΔE 0 kcal/mol
ethanol: CCOC(O)(CCC(C)=O)SC, barrier 42 kcal/mol, ΔE 1 kcal/mol